Reactions found by calculation (gas phase, electronic energies; products apart; closed-shell steps only; ±0.5 kcal/mol)

reactant: CB1O[C@H]1[C@@H]([C:2]#CN=[CH2:1])[CH3:3]
product: CB1O[C@H]1[C@H]1[C:2](=C=N[CH3:1])[CH2:3]1
bonds: broken C3-H4; formed C1-H4, C2-C3
reaction energy: 6.9 kcal/mol
barrier: 79.2 kcal/mol

reactant: C=[N:1]C#C[C@@H:2](C)[C@@H]1OB1C
product: C=[NH+:1][C-]=C=[C:2](C)C1OB1C
bonds: broken C2-H3; formed N1-H3
reaction energy: 34.5 kcal/mol
barrier: 79.2 kcal/mol

* * *

reactant: N[C:2](C/N=C\[OH:3])=[CH2:1]
product: N[C:2]1([CH3:1])CN=C[O:3]1
bonds: broken O3-H4; formed C1-H4, C2-O3
reaction energy: -15.6 kcal/mol
barrier: 27.1 kcal/mol

reactant: C(=[N:3]/CC(=[CH2:1])[NH2:2])/[OH:4]
product: C([NH:3]CC([CH3:1])=[NH:2])=[O:4]
bonds: broken N2-H5, O4-H6; formed C1-H6, N3-H5
reaction energy: -19.0 kcal/mol
barrier: 52.3 kcal/mol

reactant: C=[C:1]([NH2:2])[CH2:3]/N=[CH:4]\O
product: C=[C:1]=[NH:2].O[CH2:4]N=[CH2:3]
bonds: broken C1-C3, N2-H5; formed C4-H5
reaction energy: 43.4 kcal/mol
barrier: 77.6 kcal/mol